Computed activation energies (gas phase, electronic energies; relative to separate molecules; closed-shell steps only)

**BC.C=CCC#N**
1. CBCCCC#N; activation energy -0.12 ± 0.02 eV  (addition)

---

**O=C(CC1CC1)O[O-]**
1. [CH2-]CC1CC(=O)OO1; activation energy 1.68 ± 0.01 eV
2. [CH2-]C1COOC(=O)C1; activation energy 1.82 ± 0.02 eV  ([1,6] shift of a group)
3. O=C1C[CH-]CCOO1; activation energy 2.75 ± 0.09 eV  ([1,5] shift of a group)
4. [O-][OH+]/C([O-])=C/C1CC1; activation energy 3.18 ± 0.01 eV  ([1,3] hydrogen shift)

---

**C[C@@H]1C=NC[C@@H](O)[C@@H]1O**
1. C[C@H]1[C@@H](O)[C@H]2CN[C@@H]1O2; activation energy 2.74 ± 0.03 eV
2. C=NC[C@@H](C)[C@@H](O)C=O; activation energy 2.99 ± 0.03 eV
3. CC1C=NCC=C1O.O; activation energy 3.30 ± 0.03 eV  (loss of water)
4. CC1C=NCC(O)=C1.O; activation energy 3.38 ± 0.03 eV  (loss of water)
5. C.O[C@@H]1C=CN=C[C@H]1O; activation energy 3.50 ± 0.03 eV  (loss of methane)
6. CC/C=N\CC(O)C=O; activation energy 4.02 ± 0.03 eV

---

**COC1=C(C)C(O)CCN1C**
1. C/N=C(OC)/C(C)=C/O.C=C; activation energy 2.54 ± 0.03 eV  (retro-[4+2] cycloaddition)
2. CCN(C)/C(OC)=C(/C)C=O; activation energy 3.97 ± 0.03 eV